Calculated relative energies of isomers, kcal/mol (gas phase, no zero-point energy; best shapes found; ±0.6 kcal/mol)

CC(=O)/C(Cl)=C\C(N)N  0.0
C[C@H]1ON[C@@H](N)C=C1Cl  32.3
C=C(Cl)C(C)O/N=C\N  32.4
CC(ON)/C(Cl)=C\C=N  45.6
C[C@H]1ON[C@H]2N[C@H]2[C@@H]1Cl  46.8
C/C=C(\Cl)CC(N)N=O  46.8